Computed barriers and reaction energies (gas phase, no zero-point energy; products apart; ±2 kJ/mol)

reactant: CS/C(=N/[OH:2])[CH2:1][S:3]C
product: CSC(N=[O:2])=[CH2:1].C[SH:3]
bonds: broken C1-S3, O2-H4; formed S3-H4
barrier: 219 kJ/mol
reaction energy: 181 kJ/mol

reactant: CS/C([CH2:1][S:3][CH3:4])=[N:2]/O
product: CSC(=[CH2:1])[NH:2]O.[S:3]=[CH2:4]
bonds: broken C1-S3, C4-H5; formed N2-H5
barrier: 224 kJ/mol
reaction energy: 171 kJ/mol

reactant: CSC/C(SC)=[N:1]\[OH:2]
product: CSC/C(SC)=[NH+:1]\[O-:2]
bonds: broken O2-H3; formed N1-H3
barrier: 242 kJ/mol
reaction energy: 48 kJ/mol

reactant: CS/C(=N/[OH:2])[CH2:1]SC
product: CS/C([N-][OH2+:2])=[CH:1]/SC
bonds: broken C1-H3; formed O2-H3
barrier: 270 kJ/mol
reaction energy: 230 kJ/mol

reactant: CSC/[C:1](=N\[OH:2])SC
product: CSC[CH:1](N=[O:2])SC
bonds: broken O2-H3; formed C1-H3
barrier: 348 kJ/mol
reaction energy: 82 kJ/mol